Easiest reactions found, calculated (gas phase, no zero-point energy; reactants and products apart)

reactant: CC(C)=CN=S.N=C=C(O)Br
product: CC(C)=C/N=[S+]\C([NH-])=C(/O)Br
reaction energy: -23 ± 2 kcal/mol
barrier: 4 ± 2 kcal/mol

reactant: CC(C)=CN=S.N=C=C(O)Br
product: CC(C)(/C=N/S)[NH+]=C=C([O-])Br
reaction energy: -36 ± 2 kcal/mol
barrier: 6 ± 2 kcal/mol

reactant: CC(C)=CN=S.N=C=C(O)Br
product: C=C(C)/C=N/SC(=N)C(O)Br
reaction energy: -60 ± 2 kcal/mol
barrier: 31 ± 2 kcal/mol


reactant: CC1=C(C(F)(F)Br)C1
product: Br.C=C1CC1=C(F)F
reaction energy: +20 ± 1 kcal/mol
barrier: 39 ± 1 kcal/mol

reactant: CC1=C(C(F)(F)Br)C1
product: CC1(Br)CC1=C(F)F
reaction energy: -9 ± 1 kcal/mol
barrier: 41 ± 1 kcal/mol

reactant: CC1=C(C(F)(F)Br)C1
product: Br.CC1=CC1=C(F)F
reaction energy: +30 ± 1 kcal/mol
barrier: 47 ± 1 kcal/mol

reactant: CC1=C(C(F)(F)Br)C1
product: C[C@]12C[C@@]1(Br)C2(F)F
reaction energy: -6 ± 1 kcal/mol
barrier: 50 ± 2 kcal/mol

reactant: CC1=C(C(F)(F)Br)C1
product: C=C1C/C1=C(/F)Br.F
reaction energy: +17 ± 1 kcal/mol
barrier: 64 ± 1 kcal/mol

reactant: CC1=C(C(F)(F)Br)C1
product: CC(=C=C(F)Br)CF
reaction energy: -5 ± 1 kcal/mol
barrier: 69 ± 1 kcal/mol